Computed barriers and reaction energies (electronic energies, gas phase; relative to separate molecules)

reactant: [N+](#[CH:3])[O-:4].c1coc([CH:1]=[NH:2])c1
product: c1coc([CH:1]2[NH:2][CH:3]=N[O:4]2)c1
bonds: formed C1–O4, N2–C3
barrier: 46 ± 3 kJ/mol
reaction energy: -157 ± 3 kJ/mol

reactant: N=Cc1c[cH:1][cH:2]o1.[N+](#[CH:3])[O-:4]
product: N=CC1=C[C@@H:1]2[C@H:2](O1)[CH:3]=N[O:4]2
bonds: formed C1–O4, C2–C3
barrier: 74 ± 3 kJ/mol
reaction energy: -120 ± 3 kJ/mol

reactant: N=C[c:1]1occ[cH:2]1.[N+](#[CH:3])[O-:4]
product: N=C[C@@:1]12OC=C[C@@H:2]1[O:4]N=[CH:3]2
bonds: formed C1–C3, C2–O4
barrier: 75 ± 3 kJ/mol
reaction energy: -106 ± 3 kJ/mol

reactant: N=Cc1c[cH:1]co1.[N+](#[CH:2])[O-:3]
product: N=Cc1c[c:1](/[CH:2]=N\[OH:3])co1
bonds: broken C1–H4; formed C1–C2, H4–O3
barrier: 104 ± 3 kJ/mol
reaction energy: -153 ± 3 kJ/mol

reactant: N=[CH:1]c1ccco1.[O-][N+:3]#[CH:2]
product: N=[C:1](c1ccco1)[N+:3]([O-])=[CH2:2]
bonds: broken C1–H4; formed C1–N3, H4–C2
barrier: 223 ± 9 kJ/mol
reaction energy: -88 ± 3 kJ/mol

reactant: N=Cc1[cH:1]c[cH:2][o:3]1.[N+](#[CH:4])[O-:5]
product: N=CC([CH:1]1C=[CH:2][O:5]N=[CH:4]1)=[O:3]
bonds: broken C2–O3; formed C1–C4, C2–O5
barrier: 364 ± 3 kJ/mol
reaction energy: -98 ± 3 kJ/mol